Calculated reactions (electronic energies, gas phase; relative to separate molecules; closed-shell steps only; machine-learned potential)

Reactions of COSC#CCl.NC1(S)C=C1Br
  COS/[C-]=C(\Cl)[NH2+]C1(S)C=C1Br   barrier 68 ± 4 kJ/mol

* * *

Reactions of C[C@H]1OCO[C@@H]1[C@H](C)O
  C[C@H]1OCO[C@@H](C)[C@H]1O   barrier 274 ± 2 kJ/mol
  C=C[C@H](OCO)[C@H](C)O   barrier 288 ± 2 kJ/mol
  C/C(O)=C\C(C)OCO   barrier 323 ± 2 kJ/mol
  C/C=C(/OCO)C(C)O   barrier 352 ± 2 kJ/mol
  C/C(=C\C(C)O)OCO   barrier 353 ± 2 kJ/mol
  C.C[C@H]1OCO[C@@H]1C=O   barrier 385 ± 2 kJ/mol

* * *

Reactions of CC1(S)CC1=O
  C=C(O)C(C)=S   barrier 61 ± 2 kJ/mol
  CC1(C)SC1=O   barrier 237 ± 2 kJ/mol

* * *

Reactions of COC1C=C(N(C)O)C1
  C=C(/C=C/OC)N(C)O   barrier 115 ± 3 kJ/mol
  COC1CC(=[N+](C)[O-])C1   barrier 142 ± 3 kJ/mol
  C=O.CN(O)C1C=CC1   barrier 218 ± 3 kJ/mol
  C=NC1=CC(OC)C1.O   barrier 263 ± 3 kJ/mol

* * *

Reactions of N#COC1=NC1.SN1CCSC1
  N#COC1(SN2CCSC2)CN1   barrier 130 ± 4 kJ/mol
  N=C(OC1=NC1)SN1CCSC1   barrier 161 ± 4 kJ/mol
  [C](NSN1CCSC1)OC1=NC1   barrier 206 ± 9 kJ/mol
  N#COC(=N)[CH-][S+]1CCN(S)C1   barrier 241 ± 4 kJ/mol

* * *

Reactions of C[C@]1(F)CCC[C@@H]1C(=O)CN
  CC1=CCCC1C(=O)CN.F   barrier 235 ± 3 kJ/mol
  C=C1CCCC1C(=O)CN.F   barrier 238 ± 3 kJ/mol
  CC1=C(C(=O)CN)CCC1.F   barrier 244 ± 3 kJ/mol
  C=CCC(C)(F)/C=C(\O)CN   barrier 287 ± 3 kJ/mol
  CC1(F)CCC/C1=C(/O)CN   barrier 302 ± 3 kJ/mol
  C=N.CC1(F)CCCC1.[C-]#[O+]   barrier 387 ± 3 kJ/mol

* * *

Reactions of C/N=C(/O)N1C=NC1(N)CF
  C\N=C(O)/N=C/N=C(/N)CF   barrier 29 ± 3 kJ/mol
  CNC(=O)N1C=NC1(N)CF   barrier 133 ± 3 kJ/mol
  C#N.C/N=C(O)\N=C(\N)CF   barrier 191 ± 3 kJ/mol

* * *

Reactions of C/C(=C/N)[C@H](C=O)[C@@H](C)O
  C[C@@H](O)[C@@H](C=O)[C@H](C)C=N   barrier 189 ± 3 kJ/mol
  C.C/C(=C/N)C(C=O)C=O   barrier 400 ± 3 kJ/mol

* * *

Reactions of CO/C(Cl)=C1/COOS1
  CO/C(Cl)=C(/C[O-])[S+]=O   barrier 20 ± 3 kJ/mol

* * *

Reactions of CCC(=C=O)OC(N)=O
  CCC1(C(N)=O)OC1=O   barrier 181 ± 3 kJ/mol
  CCC1OC(=O)NC1=O   barrier 200 ± 3 kJ/mol
  CCc1oc(=O)[nH]c1O   barrier 210 ± 3 kJ/mol
  CCC(=C=O)OC(=N)O   barrier 223 ± 3 kJ/mol
  CCC(O)=C=O.N=C=O   barrier 226 ± 3 kJ/mol
  CCC(=O)C=O.N=C=O   barrier 238 ± 3 kJ/mol
  CC=C=C=O.NC(=O)O   barrier 239 ± 3 kJ/mol
  C/C=C1\OC(N)OC1=O   barrier 280 ± 3 kJ/mol
  C=C.NC(=O)OC#CO   barrier 314 ± 3 kJ/mol

* * *

Reactions of CC1(N)CCCOC1
  CC1=COCCC1.N   barrier 332 ± 2 kJ/mol
  C=CCC(C)(N)CO   barrier 348 ± 2 kJ/mol
  C.N=C1CCCOC1   barrier 384 ± 9 kJ/mol
  CC(C)(N)CCC=O   barrier 384 ± 9 kJ/mol
  CCCOCC(C)=N   barrier 421 ± 2 kJ/mol
  COCCCC(C)=N   barrier 425 ± 2 kJ/mol

* * *

Reactions of CC/N=C/ON.CN1C=CNC1
  C/C=N/[C@H](ON)[C@H]1CN(C)CN1   barrier 155 ± 4 kJ/mol